Substituent effects on [R]C1=CC(C#N)C1 (ring opening), calculated (gas phase, electronic energies; lowest routes found; ±0.6 kcal/mol)

R = hydroxymethyl: N#CC1C=C(CO)C1 → C=C(/C=C/C#N)CO

barrier, reaction energy (kcal/mol)
- silyl  32  -11
- acetamido  34  -7
- cyclobutyl  34  -11
- H  32  -13
- phenyl  33  -8
- hydroxymethyl  35  -11